Computed barriers and reaction energies (gas phase, no zero-point energy; products apart; closed-shell steps only)

reactant: C/C(=C/[NH:1]O)[O:2][Cl:3]
product: CC(/C=[N:1]/O)=[O:2].[ClH:3]
bonds: broken N1-H4, O2-Cl3; formed Cl3-H4
barrier: 1.6 ± 0.5 kcal/mol
reaction energy: -50.5 ± 0.5 kcal/mol

reactant: C/C(=C/N[OH:1])[O:2][Cl:3]
product: C/C(=C/[NH+]=[O:1])[O-:2].[ClH:3]
bonds: broken O1-H4, O2-Cl3; formed Cl3-H4
barrier: 3.9 ± 0.5 kcal/mol
reaction energy: -42.9 ± 0.5 kcal/mol


reactant: CC[Si](CC)(OC[SiH3])C([NH2:1])=[O:2]
product: CC[Si](CC)(OC[SiH3])C(=[NH:1])[OH:2]
bonds: broken N1-H3; formed O2-H3
barrier: 44.0 ± 0.8 kcal/mol
reaction energy: 10.5 ± 0.8 kcal/mol

reactant: CC[Si:1](CC)(OC[SiH3])[C:2](=O)[NH2:3]
product: CC[Si:1](CC)(OC[SiH3])[NH2:3].[O+]#[C-:2]
bonds: broken Si1-C2, C2-N3; formed Si1-N3
barrier: 45.5 ± 0.8 kcal/mol
reaction energy: -5.1 ± 0.8 kcal/mol

reactant: CC[Si](CC)(C(N)=O)[O:1][CH2:2][SiH3:3]
product: CC[Si](CC)(C(N)=O)[O:1][SiH2:3][CH3:2]
bonds: broken O1-C2, Si3-H4; formed O1-Si3, C2-H4
barrier: 57.9 ± 0.8 kcal/mol
reaction energy: -55.0 ± 0.8 kcal/mol

reactant: CC[Si:1](OC[SiH3])(C([NH2:3])=[O:4])[CH2:2]C
product: CC[Si:1]1(OC[SiH3])C(=[NH:3])[O:4]1.C[CH3:2]
bonds: broken Si1-C2, N3-H5; formed Si1-O4, C2-H5
barrier: 72.0 ± 0.8 kcal/mol
reaction energy: 31.6 ± 0.8 kcal/mol

reactant: CC[Si:3](OC[SiH3])(C(N)=[O:4])[CH2:2][CH3:1]
product: CC/[Si:3](OC[SiH3])=C(/N)[OH:4].[CH2:1]=[CH2:2]
bonds: broken C1-H5, C2-Si3; formed O4-H5
barrier: 90.8 ± 0.8 kcal/mol
reaction energy: 79.7 ± 0.8 kcal/mol


reactant: CC1([PH:1]N)COC=[N:2]1
product: CC1([P-:1]N)COC=[NH+:2]1
bonds: broken P1-H3; formed N2-H3
barrier: 48.3 ± 0.6 kcal/mol
reaction energy: 40.0 ± 0.6 kcal/mol

reactant: C[C:1]1([PH:2]N)N=C[O:4][CH2:3]1
product: C/[C:1](=N/C=[O:4])[CH2:3][PH:2]N
bonds: broken C1-P2, C3-O4; formed P2-C3
barrier: 52.1 ± 0.6 kcal/mol
reaction energy: -0.8 ± 0.6 kcal/mol

reactant: CC1(P[NH2:1])CO[CH:2]=[N:3]1
product: C[C@@]12CO[C@@H:2]([NH:1]P1)[NH:3]2
bonds: broken N1-H4; formed N1-C2, N3-H4
barrier: 52.1 ± 0.6 kcal/mol
reaction energy: 5.1 ± 0.6 kcal/mol

reactant: CC1(P[NH2:1])C[O:2][CH:3]=N1
product: CC1(C[OH:2])N=[CH:3][NH:1]P1
bonds: broken N1-H4, O2-C3; formed N1-C3, O2-H4
barrier: 55.4 ± 0.6 kcal/mol
reaction energy: -0.8 ± 0.6 kcal/mol

reactant: CC1([PH:1][NH2:2])CO[CH:3]=[N:4]1
product: CC1([P:1]=[NH:2])CO[CH2:3][NH:4]1
bonds: broken P1-H5, N2-H6; formed C3-H5, N4-H6
barrier: 61.5 ± 2.1 kcal/mol
reaction energy: 18.5 ± 0.6 kcal/mol

reactant: CC1(PN)C[O:1][CH:2]=N1
product: CC(C[OH:1])([N+]#[C-:2])PN
bonds: broken O1-C2, C2-H3; formed O1-H3
barrier: 72.8 ± 0.6 kcal/mol
reaction energy: 20.3 ± 0.6 kcal/mol


reactant: CC[N:1]([CH2:2]SCN)[O:3]C
product: CC/[N:1]=[CH:2]/SCN.C[OH:3]
bonds: broken N1-O3, C2-H4; formed O3-H4
barrier: 57.8 ± 0.6 kcal/mol
reaction energy: -20.9 ± 0.6 kcal/mol

reactant: CCN(C[S:1][CH2:2][NH2:3])OC
product: CCN(C[SH:1])OC.[CH2:2]=[NH:3]
bonds: broken S1-C2, N3-H4; formed S1-H4
barrier: 58.4 ± 0.7 kcal/mol
reaction energy: 20.3 ± 0.6 kcal/mol

reactant: C[CH2:1][N:2](CSCN)[O:3]C
product: C/[CH:1]=[N:2]\CSCN.C[OH:3]
bonds: broken C1-H4, N2-O3; formed O3-H4
barrier: 60.9 ± 0.6 kcal/mol
reaction energy: -16.3 ± 0.6 kcal/mol

reactant: CC[N:1]([CH2:2][S:3]CN)[O:4]C
product: CC[N:1]([CH2:2][O:4]C)[S:3]CN
bonds: broken N1-O4, C2-S3; formed N1-S3, C2-O4
barrier: 63.1 ± 0.8 kcal/mol
reaction energy: -25.1 ± 0.6 kcal/mol


reactant: ClCP/C(=N/SC#[CH:1])[NH2:2]
product: ClCPC(/N=[S+]\[C-]=[CH2:1])=[NH:2]
bonds: broken N2-H3; formed C1-H3
barrier: 34.0 ± 0.7 kcal/mol
reaction energy: 19.9 ± 0.6 kcal/mol

reactant: C#CS/[N:1]=C(\N)[PH:2]CCl
product: C#CS[NH:1]/C(N)=[P:2]/CCl
bonds: broken P2-H3; formed N1-H3
barrier: 36.6 ± 0.6 kcal/mol
reaction energy: 1.1 ± 0.6 kcal/mol


reactant: CC(C)(C)[C:2](C)([S:1]C)[CH2:3]O
product: CC(C)(C)/[C:2](C)=[CH:3]/O.C[SH:1]
bonds: broken S1-C2, C3-H4; formed S1-H4
barrier: 62.7 ± 0.7 kcal/mol
reaction energy: 17.6 ± 0.7 kcal/mol

reactant: CC(C)(C)[C:2](CO)([S:1]C)[CH3:3]
product: CC(C)(C)[C:2](CO)=[CH2:3].C[SH:1]
bonds: broken S1-C2, C3-H4; formed S1-H4
barrier: 71.3 ± 0.8 kcal/mol
reaction energy: 22.6 ± 0.7 kcal/mol

reactant: CS[C:1](C)(C(C)(C)C)[CH2:2][OH:3]
product: CS[CH:1](C)C(C)(C)C.[CH2:2]=[O:3]
bonds: broken C1-C2, O3-H4; formed C1-H4
barrier: 93.3 ± 0.7 kcal/mol
reaction energy: 18.4 ± 0.7 kcal/mol

reactant: CS[C:1](C)([CH2:2][OH:3])[C:4](C)(C)C
product: CS[C:1](C)([CH2:2][C:4](C)(C)C)[OH:3]
bonds: broken C1-C4, C2-O3; formed C1-O3, C2-C4
barrier: 98.4 ± 0.7 kcal/mol
reaction energy: -3.9 ± 0.7 kcal/mol


reactant: F[C@H]1S[N:2](C=[CH2:1])[C@@H:3]1[CH3:4]
product: FC(S/[N:2]=C\[CH3:1])[CH:3]=[CH2:4]
bonds: broken N2-C3, C4-H5; formed C1-H5
barrier: 44.7 ± 0.6 kcal/mol
reaction energy: -8.5 ± 0.6 kcal/mol

reactant: C=C[N:1]1[S:2][C@H](F)[C@H:3]1C
product: C=C/[N:1]=[S:2]1\C(F)[CH:3]1C
bonds: broken N1-C3; formed S2-C3
barrier: 53.4 ± 2.1 kcal/mol
reaction energy: 28.9 ± 0.6 kcal/mol

reactant: C[C@H]1[N:2](C=[CH2:1])[S:3][C@@H:4]1[F:5]
product: CC(/[N:2]=C\[CH2:1][F:5])[CH:4]=[S:3]
bonds: broken N2-S3, C4-F5; formed C1-F5
barrier: 61.7 ± 2.1 kcal/mol
reaction energy: -8.1 ± 0.6 kcal/mol


reactant: NOC[CH:1](N)[NH:2][OH:3]
product: NOC[C:1](N)=[NH:2].[OH2:3]
bonds: broken C1-H4, N2-O3; formed O3-H4
barrier: 65.4 ± 0.5 kcal/mol
reaction energy: -35.5 ± 0.5 kcal/mol

reactant: NOC[CH:1]([NH2:2])[NH:3]O
product: NOC[CH:1]=[NH:2].O[NH2:3]
bonds: broken C1-N3, N2-H4; formed N3-H4
barrier: 65.9 ± 0.5 kcal/mol
reaction energy: 21.6 ± 0.5 kcal/mol